[R]c1ccc[nH]1 with methyl vinyl ether (addition): calculated barriers against R (electronic energies, gas phase; relative to separate molecules; lowest routes found; ±0.8 kcal/mol)

R = carbamoyl: C=COC.NC(=O)c1ccc[nH]1 → CO[C@@H](C)[C@@H]1C=NC(C(N)=O)=C1

R,barrier relative to R = H / kcal/mol,reaction energy / kcal/mol
dimethylamino,-7,-13
trifluoromethyl,-5,-5
carbamoyl,-3,-4
H,0,-5
fluoromethyl,0,-6
formyl,0,+1
(R = H: 44 kcal/mol)